Calculated start, saddle point and product (electronic energies, gas phase; from a machine-learned potential, ±1.4 kcal/mol)

C/N=C(\Cl)CN=S → CN1SN=CC1Cl

Reactant (Å):
C 0.05 -0.70 2.04
N -0.24 0.02 0.82
C 0.23 -0.32 -0.28
Cl 1.34 -1.68 -0.56
C -0.02 0.43 -1.56
N -1.20 1.28 -1.42
S -0.94 2.83 -1.35
H 0.43 -1.71 1.87
H -0.86 -0.74 2.64
H 0.79 -0.14 2.60
H 0.88 0.99 -1.83
H -0.24 -0.29 -2.35

Transition state (Å), 44 kcal/mol above it:
C 0.11 -0.00 1.88
N -0.39 -0.16 0.53
C 0.35 -0.44 -0.53
Cl 1.73 -1.43 -0.43
C -0.24 -0.00 -1.76
N -1.48 0.48 -1.65
S -1.60 1.02 -0.08
H -0.72 -0.14 2.57
H 0.87 -0.75 2.07
H 0.54 1.00 2.00
H 0.78 0.91 -1.33
H 0.13 -0.39 -2.71

Product (Å), at -21 kcal/mol:
C 0.13 0.72 1.53
N -0.37 -0.40 0.72
C 0.48 -0.69 -0.40
Cl 0.56 -2.46 -0.75
C -0.13 -0.03 -1.60
N -1.36 0.31 -1.50
S -1.92 -0.06 0.05
H -0.55 0.90 2.35
H 1.10 0.44 1.94
H 0.23 1.65 0.95
H 1.50 -0.39 -0.18
H 0.40 0.10 -2.54

Bond lengths, start to saddle to product (Å; atoms in order): C5-H11 1.09, 1.44, 2.20; N2-S7 3.62, 1.79, 1.72; C3-H11 2.12, 1.62, 1.09


C/C=C(/C)OC(O)N(N)S → CCC(C)=O.NN(S)C=O

Reactant (Å):
C 1.99 -1.47 -1.28
C 0.83 -0.76 -1.90
C -0.16 -0.16 -1.24
C -1.31 0.54 -1.88
O -0.18 -0.25 0.15
C -0.57 0.91 0.86
O 0.23 1.98 0.58
N -0.55 0.55 2.26
N -1.56 -0.42 2.49
S 1.06 0.08 2.75
H 2.93 -1.04 -1.62
H 1.95 -1.40 -0.19
H 2.00 -2.53 -1.55
H 0.77 -0.74 -2.98
H -1.25 0.42 -2.96
H -2.26 0.14 -1.53
H -1.30 1.61 -1.66
H -1.60 1.18 0.63
H 1.13 1.74 0.85
H -1.25 -1.33 2.16
H -1.70 -0.48 3.48
H 1.13 0.93 3.79

Transition state (Å), 27 kcal/mol above it:
C 2.03 -1.03 -0.80
C 0.88 -0.41 -1.56
C -0.44 -0.52 -1.16
C -1.56 -0.18 -2.12
O -0.77 -0.69 0.07
C -0.41 1.11 0.89
O 0.58 1.53 0.20
N -0.25 0.74 2.19
N -1.44 0.20 2.72
S 1.25 0.06 2.67
H 2.88 -0.36 -0.73
H 1.72 -1.29 0.21
H 2.36 -1.94 -1.30
H 1.05 -0.20 -2.61
H -1.20 -0.01 -3.13
H -2.27 -1.01 -2.13
H -2.09 0.70 -1.77
H -1.43 1.39 0.66
H 0.72 0.87 -0.72
H -1.50 -0.78 2.44
H -1.39 0.25 3.72
H 1.59 1.05 3.51

Product (Å), at -18 kcal/mol:
C 2.28 -1.46 -0.64
C 1.26 -0.54 -1.28
C -0.16 -0.81 -0.87
C -1.23 -0.13 -1.69
O -0.43 -1.52 0.08
C -0.92 1.94 0.86
O -0.04 2.62 0.38
N -0.73 0.96 1.80
N -1.84 0.16 2.09
S 0.84 0.53 2.31
H 3.28 -1.20 -0.95
H 2.22 -1.39 0.45
H 2.09 -2.50 -0.91
H 1.32 -0.57 -2.37
H -1.28 -0.60 -2.67
H -2.20 -0.23 -1.20
H -0.99 0.92 -1.84
H -1.98 2.03 0.61
H 1.45 0.51 -1.01
H -1.68 -0.76 1.69
H -1.91 0.06 3.10
H 0.97 1.46 3.27

Bond lengths, start to saddle to product (Å; atoms in order): O5-C6 1.42, 2.01, 3.59; O7-H19 0.97, 1.14, 2.94; C2-H19 3.73, 1.54, 1.10


CC(C(N)=C=O)N(C)O → CC(/C(N)=C/[O-])[N+](C)=O ([1,5] hydrogen shift)

Reactant (Å):
C 1.69 -0.02 0.86
C 0.26 -0.51 0.69
C -0.02 -0.90 -0.75
N 0.47 -0.11 -1.85
C -0.70 -2.01 -1.01
O -1.27 -2.99 -1.25
N -0.68 0.49 1.23
C -0.80 1.70 0.45
O -1.96 -0.10 1.30
H 1.83 0.32 1.88
H 1.92 0.78 0.17
H 2.38 -0.84 0.66
H 0.10 -1.38 1.31
H 1.08 -0.63 -2.46
H -0.26 0.32 -2.39
H -1.22 1.52 -0.55
H -1.46 2.39 0.98
H 0.18 2.16 0.33
H -2.22 -0.29 0.38

Transition state (Å), 30 kcal/mol above it:
C 1.69 0.32 0.94
C 0.41 -0.45 0.77
C 0.17 -1.03 -0.58
N 0.72 -0.44 -1.68
C -1.09 -1.70 -0.76
O -1.48 -2.61 -1.43
N -0.80 0.38 1.07
C -1.08 1.49 0.16
O -1.88 -0.40 1.23
H 1.75 0.71 1.95
H 1.77 1.17 0.26
H 2.55 -0.33 0.76
H 0.35 -1.24 1.52
H 0.35 -0.68 -2.59
H 1.20 0.44 -1.62
H -1.37 1.15 -0.84
H -1.91 2.04 0.59
H -0.21 2.14 0.10
H -1.83 -1.07 0.13

Product (Å), at 7 kcal/mol:
C 1.51 0.51 1.12
C 0.29 -0.35 0.83
C 0.22 -0.91 -0.55
N 0.91 -0.36 -1.58
C -0.84 -1.81 -0.90
O -0.99 -2.21 -2.05
N -0.97 0.42 0.96
C -1.33 1.45 -0.00
O -1.89 -0.05 1.69
H 1.45 0.90 2.13
H 1.58 1.35 0.43
H 2.41 -0.09 1.03
H 0.19 -1.13 1.57
H 0.72 -0.80 -2.47
H 1.86 -0.06 -1.43
H -2.23 1.15 -0.53
H -1.53 2.37 0.55
H -0.52 1.62 -0.71
H -1.52 -2.11 -0.09

Bond lengths, start to saddle to product (Å; atoms in order): O9-H19 0.97, 1.29, 2.74; C5-H19 2.68, 1.32, 1.10